Calculated reactions, lowest barriers found (electronic energies, gas phase; products apart; from a machine-learned potential)

product, barrier, reaction energy (kcal/mol)

**CSCP(O)C1=NCC1C**
C=N/C(=C/C)P(O)CSC	38 ± 1	-2 ± 1
C=N/C(=C\C)P(O)CSC	40 ± 1	-2 ± 1
C=CC.CSCP(O)C#N	66 ± 2	1 ± 1
[C-]#[N+]CC(C)P(O)CSC	71 ± 1	-3 ± 1
CC1CN=C1P=O.CSC	74 ± 1	26 ± 1
CSP(O)CC1=NCC1C	76 ± 1	-15 ± 1


**C=C1O[C@@H]2CO[C@H]1N2**
C=C(O)C1N=CCO1	41 ± 1	-4 ± 1
CC(=O)C1N=CCO1	43 ± 1	-14 ± 1
C=C1C=NC(CO)O1	50 ± 1	-10 ± 1
C1=C2COCC(N1)O2	66 ± 1	33 ± 1
C1=C2CNC(CO1)O2	72 ± 2	30 ± 1
CC1=CNC(C=O)O1	85 ± 2	-5 ± 1